Isomers by computed energy, kcal/mol (gas phase, electronic energies; best shapes found; ±0.6 kcal/mol)

C=C1SC1CC  0.0
CCC=C=CS  9.2
C#CC(S)CC  11.8

---

C/C=C(\CBr)C(C)=O  0.0
C[C@@H]1CC(=O)[C@H]1CBr  5.8
C=C/C(CBr)=C(\C)O  10.1
C=C(O)/C(=C/C)CBr  12.0
C[C@@H]1/C(=C\Br)[C@]1(C)O  36.0

---

CC(C)C1=NCCC1  0.0
C=N[C@@H]1CCC[C@@H]1C  10.3
C=N/C(=C/C)C(C)C  22.8
C=CC(N=C)C(C)C  26.6

---

C/C=C\N(C)C(F)Cl  0.0
C[C@@H](Cl)N1[C@H](F)[C@@H]1C  3.0
C/C=C\N(F)C(C)Cl  38.0

---

CC1OCCC1=C=N  0.0
C/C=C1/C(=N)C1CO  29.6
C[C@@H]1OC[C@H]2C(N)=C21  35.4

---

CC1=NCCC1(P)N(N)CF  0.0
C[C@@]12NCC[C@]1(P)N(CF)N2  11.6
C=C=NCCC(P)N(N)CF  32.4